Calculated reactions, lowest barriers found (gas phase, electronic energies; reactants and products apart; closed-shell steps only; ±0.9 kcal/mol)

CN(C)C.O=S(=O)(Cl)CC(F)F
  C[N+](C)(C)S(=O)([O-])=CC(F)F.Cl   activation energy 55.0 kcal/mol; energy change 12.6 kcal/mol
  CN(C)CCl.O=[SH](=O)CC(F)F   activation energy 58.4 kcal/mol; energy change 2.0 kcal/mol

---

CN(C)C.CS(=O)(=O)CS(=O)(=O)Cl
  CN(C)CCl.CS(=O)(=O)C[SH](=O)=O   activation energy 44.4 kcal/mol; energy change 0.6 kcal/mol
  CN(C)CS(=O)(O)(Cl)CS(C)(=O)=O   activation energy 86.8 kcal/mol; energy change 29.1 kcal/mol
  CN(C)CS(C)(=O)(O)CS(=O)(=O)Cl   activation energy 87.2 kcal/mol; energy change 41.1 kcal/mol

---

CN(C)C.O=S(=O)(Cl)Cc1ccc(Cl)cc1
  C[N+](C)(C)S(=O)([O-])=Cc1ccc(Cl)cc1.Cl   activation energy 32.1 kcal/mol; energy change 16.1 kcal/mol